Isomers by computed energy, kcal/mol (electronic energies, gas phase; best shapes found; ±0.6 kcal/mol)

| isomer | energy |
|---|---|
| C[C@@H]1CS[C@@H](C)[C@H](C)S1 | 0.0 |
| CC[C@@]1(C)SC[C@@H](C)S1 | 1.3 |
| C/C=C(\C)SC(C)CS | 20.1 |

| isomer | energy |
|---|---|
| C/C=C\C(=O)C(C)=S | 0.0 |
| C=C/C=C(/O)C(C)=S | 2.8 |
| C=C1S[C@@H]2CC[C@]12O | 14.6 |
| CC(=S)C1(O)C=CC1 | 17.9 |
| C[C@@H]1S[C@H]2C=C[C@@]12O | 20.6 |
| C[C@@]1(S)[C@@H]2C=C[C@@]21O | 45.1 |